Calculated barriers (gas phase, electronic energies; relative to separate molecules; ±0.8 kcal/mol)

reaction, barrier (kcal/mol)
C=N[C@H]1N[C@@H]1N.FC1=NOCN1>>N[C@H]1N[C@@H]1NCN1OCN=C1F,18